Easiest computed reactions found for C1=C(C2CC2)C1, by partner (electronic energies, gas phase; relative to separate molecules; ±0.5 kcal/mol)

- cyclopentadiene → C1=C[C@@H]2C[C@H]1[C@]1(C3CC3)C[C@H]21 (barrier 11 kcal/mol, reaction energy -44 kcal/mol)
- methyl vinyl ether → CO[C@H](C)[C@H]1CC1=C1CC1 (barrier 46 kcal/mol, reaction energy -26 kcal/mol)
- 2-methoxybutadiene → COC1=CC[C@H]2C[C@@]2(C2CC2)C1 (barrier 19 kcal/mol, reaction energy -67 kcal/mol)
- methyl azide → CN1N=N[C@H]2C[C@]21C1CC1 (barrier 15 kcal/mol, reaction energy -51 kcal/mol)
- furan → C1=C[C@H]([C@H]2C=C2C2CC2)CO1 (barrier 41 kcal/mol, reaction energy -7 kcal/mol)
- 1,3-butadiene → C1=CC[C@]2(C3CC3)C[C@@H]2C1 (barrier 16 kcal/mol, reaction energy -67 kcal/mol)